[R]N1C=CCC1 (hydrogen shift): calculated barriers for 8 substituents R (gas phase, no zero-point energy; closed-shell steps only; lowest routes found; ±0.5 kcal/mol)

R = ethynyl: C#CN1C=CCC1 → C#C[N+]1=CCC[CH-]1

R,barrier / kcal/mol,reaction energy / kcal/mol
isopropyl,59.1,29.2
methyl,60.0,29.8
methoxymethyl,62.0,31.5
amino,63.3,32.3
fluoromethyl,64.4,36.5
4-pyridyl,64.6,36.1
ethynyl,65.5,38.4
chloromethyl,66.2,37.4